[1,5] shift of a group: 12 computed examples (gas phase, no zero-point energy; closed-shell steps only)

reaction energy, barrier in kJ/mol
- O=C(O)CNC(=O)CO[N+](=O)[O-] → O=NOCC(=O)[NH+]([O-])CC(=O)O: 176 ± 4, 341 ± 4
- C=C(C)C=C=C(C)O → CC/C(C)=C\C#CO: 50 ± 1, 367 ± 1
- C=C(F)CC1=C(C)C(=S)CO1 → C=C(F)CC(=O)/C(C)=C1\CS1: 69 ± 3, 136 ± 3
- C#C/C(=N\CO)C(=O)OC → C=NC(=C=CO)C(=O)OC: 3 ± 3, 247 ± 3
- O=CCNC(=O)CN[N+](=O)[O-] → O=CC/[NH+]=C(/CNN=O)O[O-]: 297 ± 3, 433 ± 3
- NCCNC(=O)CO[N+](=O)[O-] → NCC[NH+]([O-])C(=O)CON=O: 175 ± 3, 332 ± 4
- C/C=C1/C/C1=C(\O)CBr → C=C(O)C1=C(C(C)Br)C1: 9 ± 3, 152 ± 3
- CCC(=C=NS)C#CO → CCC(=C=C(O)S)C#N: -178 ± 3, 106 ± 9
- C#C/N=C1/OC1F → O=C1N=C=CC1F: -22 ± 2, 109 ± 2
- CC(C)(C)C1C=CC(CC=O)=[S+]1 → CC(C)(C)C1C=[S+]C(CC=O)=C1: 38 ± 4, 114 ± 4
- CC(C)=NC1=CC1C → CC(C)(C)N=C1C=C1: 19 ± 2, 335 ± 2
- C=NC1=C(OCBC)C1 → C=[N+]=C=C1C[BH-](C)CO1: -29 ± 3, 60 ± 3